Computed reactions, easiest found (gas phase, electronic energies; reactants and products apart; machine-learned potential)

# C/C(=C\Br)OC(C)[SiH3]
* C=C[SiH3].CC(=O)CBr, barrier 39.8 ± 0.6 kcal/mol, ΔE +1.6 ± 0.6 kcal/mol
* C[C@@H]1O[C@H](C)[C@@H](Br)[SiH2]1, barrier 50.2 ± 0.6 kcal/mol, ΔE -23.3 ± 0.6 kcal/mol
* CC(=O)CBr.CC=[SiH2], barrier 51.5 ± 0.6 kcal/mol, ΔE +19.5 ± 0.6 kcal/mol
* CC[SiH2]O/C(C)=C/Br, barrier 52.6 ± 0.6 kcal/mol, ΔE -42.0 ± 0.6 kcal/mol
* C/C(Br)=C\OC(C)[SiH3], barrier 86.6 ± 0.6 kcal/mol, ΔE +1.3 ± 0.6 kcal/mol

---

# N#C[SiH2]Cl
* [C-]#[N+][SiH2]Cl, barrier 27.2 ± 0.3 kcal/mol, ΔE +3.0 ± 0.3 kcal/mol  ([1,2] shift of a group)
* Cl[SiH]1C=N1, barrier 90.3 ± 2.0 kcal/mol, ΔE +30.1 ± 0.3 kcal/mol
* ClC1=N[SiH2]1, barrier 106.9 ± 0.3 kcal/mol, ΔE +62.0 ± 0.3 kcal/mol

---

# C[C@@H]1OC(=O)[C@@H]1F
* C/C=C\F.O=C=O, barrier 41.3 ± 0.5 kcal/mol, ΔE -16.0 ± 0.5 kcal/mol  (retro-[2+2] cycloaddition)
* CC=O.O=C=CF, barrier 56.5 ± 0.5 kcal/mol, ΔE +43.8 ± 0.5 kcal/mol  (retro-[2+2] cycloaddition)

---

# N/C=C(/N)OC1=C(Br)S1
* NC(=O)C(N)SC#CBr, barrier 18.4 ± 2.1 kcal/mol, ΔE -49.1 ± 0.6 kcal/mol

---

# O=C=C1CC[C@@H](F)[C@@H]1C=O
* O=C1OCC2=C1CCC2F, barrier 37.1 ± 0.7 kcal/mol, ΔE -22.2 ± 0.7 kcal/mol
* O=C1OC=C2[C@H]1CC[C@H]2F, barrier 44.5 ± 0.7 kcal/mol, ΔE -15.5 ± 0.7 kcal/mol
* F.O=C=C1CCC=C1C=O, barrier 58.1 ± 0.7 kcal/mol, ΔE +5.9 ± 0.7 kcal/mol  (loss of hydrogen fluoride)
* F.O=C=C1CC=CC1C=O, barrier 64.6 ± 0.7 kcal/mol, ΔE +13.3 ± 0.7 kcal/mol  (loss of hydrogen fluoride)
* O=C=C1CCC(F)/C1=C\O, barrier 67.5 ± 0.7 kcal/mol, ΔE +5.8 ± 0.7 kcal/mol  ([1,3] hydrogen shift)
* O=C1C(=O)[C@@H]2CC[C@@H](F)[C@H]12, barrier 71.2 ± 0.7 kcal/mol, ΔE -4.1 ± 0.7 kcal/mol
* C=O.O=C=C1C=C(F)CC1, barrier 78.0 ± 0.7 kcal/mol, ΔE +30.3 ± 0.7 kcal/mol  (loss of formaldehyde)

---

# CC(C)C(=N)O.FCC1C=CC1
* CC(C)C(=O)N[C@@H]1CC[C@H]1CF, barrier 28.1 ± 0.8 kcal/mol, ΔE -37.0 ± 0.8 kcal/mol  (addition)